Loss of hydrogen chloride, calculated barrier (gas phase, electronic energies; closed-shell steps only)

(barrier; kJ/mol)
CC[C@](Cl)(Br)[C@@](F)(Cl)[C@H](O)Cl>>CC[C@](Cl)(Br)[C@@](F)(Cl)C=O.Cl  153 ± 3
O/C(=C/[SiH3])CCl>>C=C(O)C=[SiH2].Cl  254 ± 9
CC(Cl)CC(=N)O>>C/C=C/C(=N)O.Cl  247 ± 2
O=C1CC(O)(Cl)C1>>Cl.O=C1C=C(O)C1  186 ± 2
C=C/C=C(\O)CCCl>>C=C/C=C(\O)C=C.Cl  258 ± 2
O/C(=C\CCl)CF>>C=CC(=O)CF.Cl  90 ± 2